Calculated reactions, lowest barriers found (gas phase, no zero-point energy; reactants and products apart; closed-shell steps only)

reactant: C[C@]12CCC[C@H](BO1)C2
product: C=C1CCCC(BO)C1
reaction energy: 36 ± 3 kJ/mol
barrier: 262 ± 3 kJ/mol

reactant: C[C@]12CCC[C@H](BO1)C2
product: CC1=CCCC(BO)C1
reaction energy: 31 ± 3 kJ/mol
barrier: 278 ± 3 kJ/mol

reactant: C[C@]12CCC[C@H](BO1)C2
product: CC12CCCB(CC1)O2
reaction energy: 64 ± 3 kJ/mol
barrier: 323 ± 3 kJ/mol

reactant: C[C@]12CCC[C@H](BO1)C2
product: C[C@H]1C[C@H]2BO[C@@H]1CC2
reaction energy: 17 ± 3 kJ/mol
barrier: 352 ± 3 kJ/mol

reactant: C[C@]12CCC[C@H](BO1)C2
product: CC1=CCCC(C)BO1
reaction energy: 83 ± 3 kJ/mol
barrier: 488 ± 3 kJ/mol

* * *

reactant: CNC(O)OC=O
product: CNC=O.O=CO
reaction energy: -13 ± 2 kJ/mol
barrier: 26 ± 2 kJ/mol

reactant: CNC(O)OC=O
product: C/N=C\O.O=CO
reaction energy: 50 ± 2 kJ/mol
barrier: 73 ± 2 kJ/mol

reactant: CNC(O)OC=O
product: CN.O=COC=O
reaction energy: 59 ± 2 kJ/mol
barrier: 163 ± 2 kJ/mol

reactant: CNC(O)OC=O
product: C/N=C/OC=O.O
reaction energy: 66 ± 2 kJ/mol
barrier: 266 ± 2 kJ/mol

* * *

reactant: C=C(O)CP
product: CC(=O)CP
reaction energy: -50 ± 1 kJ/mol
barrier: 235 ± 2 kJ/mol

reactant: C=C(O)CP
product: CC1(O)CP1
reaction energy: 5 ± 2 kJ/mol
barrier: 237 ± 8 kJ/mol

reactant: C=C(O)CP
product: C=C=CP.O
reaction energy: 120 ± 2 kJ/mol
barrier: 335 ± 1 kJ/mol

reactant: C=C(O)CP
product: C=C1CP1.O
reaction energy: 101 ± 2 kJ/mol
barrier: 340 ± 1 kJ/mol

reactant: C=C(O)CP
product: C#CCP.O
reaction energy: 128 ± 2 kJ/mol
barrier: 356 ± 1 kJ/mol

reactant: C=C(O)CP
product: C=C=O.CP
reaction energy: 67 ± 2 kJ/mol
barrier: 381 ± 1 kJ/mol

* * *

reactant: C=C(C)C(CO)C(=C)C
product: C=C(C)C=C(C)C.C=O
reaction energy: 70 ± 2 kJ/mol
barrier: 180 ± 2 kJ/mol

reactant: C=C(C)C(CO)C(=C)C
product: C=C(C)C1COC1(C)C
reaction energy: 15 ± 2 kJ/mol
barrier: 274 ± 2 kJ/mol

reactant: C=C(C)C(CO)C(=C)C
product: C=C1CC[C@H](C)[C@@H]1CO
reaction energy: -56 ± 2 kJ/mol
barrier: 307 ± 8 kJ/mol

reactant: C=C(C)C(CO)C(=C)C
product: C=C(C)[C@H]1COC[C@@H]1C
reaction energy: -30 ± 2 kJ/mol
barrier: 329 ± 2 kJ/mol

reactant: C=C(C)C(CO)C(=C)C
product: C=C(C)CC(=C)C.C=O
reaction energy: 77 ± 2 kJ/mol
barrier: 384 ± 2 kJ/mol

reactant: C=C(C)C(CO)C(=C)C
product: CC1=CC[C@H](C)[C@@H]1CO
reaction energy: -67 ± 2 kJ/mol
barrier: 457 ± 2 kJ/mol

* * *

reactant: CNC#CN=O.N=C1CC=C1Cl
product: CNC(=C=N[O-])/[NH+]=C1/CC=C1Cl
reaction energy: -69 ± 4 kJ/mol
barrier: 62 ± 4 kJ/mol

reactant: CNC#CN=O.N=C1CC=C1Cl
product: CN/C(C#N)=C\CC(=N)C(=O)Cl
reaction energy: -530 ± 4 kJ/mol
barrier: 100 ± 4 kJ/mol

* * *

reactant: C[SiH2]C(C=C(O)O)ON
product: C[SiH2]OC(N)C=C(O)O
reaction energy: -287 ± 3 kJ/mol
barrier: 184 ± 3 kJ/mol

reactant: C[SiH2]C(C=C(O)O)ON
product: C[SiH2]C(C=C=O)ON.O
reaction energy: 72 ± 3 kJ/mol
barrier: 188 ± 3 kJ/mol

reactant: C[SiH2]C(C=C(O)O)ON
product: C[SiH2]/C=C/C(=O)O.NO
reaction energy: -28 ± 3 kJ/mol
barrier: 228 ± 3 kJ/mol

reactant: C[SiH2]C(C=C(O)O)ON
product: C[SiH2]C(CC(=O)O)ON
reaction energy: -79 ± 3 kJ/mol
barrier: 229 ± 3 kJ/mol

reactant: C[SiH2]C(C=C(O)O)ON
product: C[SiH3].NO/C=C/C(=O)O
reaction energy: 14 ± 3 kJ/mol
barrier: 231 ± 3 kJ/mol

* * *

reactant: C/C(F)=C\O.O=C(F)N1OO1
product: C[C@](F)(C=O)[C@](O)(F)N1OO1
reaction energy: -102 ± 3 kJ/mol
barrier: 59 ± 3 kJ/mol

reactant: C/C(F)=C\O.O=C(F)N1OO1
product: CC(F)(F)C(O)C(=O)N1OO1
reaction energy: -121 ± 3 kJ/mol
barrier: 112 ± 3 kJ/mol

reactant: C/C(F)=C\O.O=C(F)N1OO1
product: C/C(F)=C\OC(O)(F)N1OO1
reaction energy: -58 ± 3 kJ/mol
barrier: 141 ± 3 kJ/mol

* * *

reactant: BrSC1C=C1.C1=NOCCC1
product: BrS[C@H]1C[C@H]1N1C=CCCO1
reaction energy: -158 ± 3 kJ/mol
barrier: 148 ± 3 kJ/mol

* * *

reactant: CO[C@H]1CN[C@@H](C)[C@@H]1CO
product: CO[C@H]1C[NH2+][C@@H](C)[C-]1CO
reaction energy: 243 ± 3 kJ/mol
barrier: 296 ± 3 kJ/mol

reactant: CO[C@H]1CN[C@@H](C)[C@@H]1CO
product: C=C[C@H](CO)[C@H](CN)OC
reaction energy: 64 ± 3 kJ/mol
barrier: 303 ± 3 kJ/mol

reactant: CO[C@H]1CN[C@@H](C)[C@@H]1CO
product: C.CO[C@H]1CN=C[C@@H]1CO
reaction energy: 57 ± 3 kJ/mol
barrier: 359 ± 9 kJ/mol

reactant: CO[C@H]1CN[C@@H](C)[C@@H]1CO
product: C=N[C@@H](C)[C@@H]([CH-][OH+]C)CO
reaction energy: 358 ± 3 kJ/mol
barrier: 378 ± 3 kJ/mol

reactant: CO[C@H]1CN[C@@H](C)[C@@H]1CO
product: C/C=N/CC(CCO)OC
reaction energy: 39 ± 3 kJ/mol
barrier: 445 ± 3 kJ/mol

* * *

reactant: CC1(CN)CCCOC1
product: C=CCC(C)(CN)CO
reaction energy: 55 ± 3 kJ/mol
barrier: 350 ± 3 kJ/mol

reactant: CC1(CN)CCCOC1
product: CC1(CO)CCCNC1
reaction energy: -21 ± 3 kJ/mol
barrier: 351 ± 3 kJ/mol

reactant: CC1(CN)CCCOC1
product: C=C1CCCOC1.CN
reaction energy: 111 ± 3 kJ/mol
barrier: 358 ± 9 kJ/mol

reactant: CC1(CN)CCCOC1
product: CC1=CCCOC1.CN
reaction energy: 100 ± 3 kJ/mol
barrier: 373 ± 9 kJ/mol

reactant: CC1(CN)CCCOC1
product: C=N.CC1CCCOC1
reaction energy: 94 ± 3 kJ/mol
barrier: 438 ± 3 kJ/mol

* * *

reactant: CC(OO)OCN(C)S
product: CC([O-])OC[N+](C)=S.O
reaction energy: -8 ± 9 kJ/mol
barrier: 135 ± 3 kJ/mol

reactant: CC(OO)OCN(C)S
product: C/N=C/OC(C)OO.S
reaction energy: -29 ± 3 kJ/mol
barrier: 269 ± 9 kJ/mol

reactant: CC(OO)OCN(C)S
product: C=COO.CN(S)CO
reaction energy: 90 ± 3 kJ/mol
barrier: 344 ± 3 kJ/mol

* * *

reactant: C=NC(C)(C)/C=C/C
product: C#N.CCC=C(C)C
reaction energy: 8 ± 2 kJ/mol
barrier: 181 ± 2 kJ/mol

reactant: C=NC(C)(C)/C=C/C
product: C=CC1N(C)C1(C)C
reaction energy: 57 ± 2 kJ/mol
barrier: 254 ± 2 kJ/mol

reactant: C=NC(C)(C)/C=C/C
product: C#CC.CN=C(C)C
reaction energy: 133 ± 2 kJ/mol
barrier: 281 ± 2 kJ/mol

reactant: C=NC(C)(C)/C=C/C
product: CC1C=NC(C)(C)C1
reaction energy: -104 ± 2 kJ/mol
barrier: 385 ± 2 kJ/mol

reactant: C=NC(C)(C)/C=C/C
product: CCC1C=NC1(C)C
reaction energy: -2 ± 2 kJ/mol
barrier: 401 ± 2 kJ/mol